Lowest calculated barriers found (gas phase, electronic energies; relative to separate molecules; from a machine-learned potential)

**C=CC=C.CC(=O)C1CN1**
→ C=C[C@@H](C)OC(=C)[C@@H]1CN1: barrier 42 ± 1 kcal/mol, ΔE = 0 ± 1 kcal/mol
→ C=CCCOC(=C)C1CN1: barrier 46 ± 1 kcal/mol, ΔE = 1 ± 1 kcal/mol
→ C=C=CC[C@@](C)(O)[C@@H]1CN1: barrier 47 ± 1 kcal/mol, ΔE = 2 ± 1 kcal/mol
→ C=CC(C)O/C(C)=C1\CN1: barrier 53 ± 1 kcal/mol, ΔE = 14 ± 1 kcal/mol
→ C/C=C\CC1(C(C)=O)CN1: barrier 57 ± 1 kcal/mol, ΔE = -25 ± 1 kcal/mol
→ C=C=CCO[C@@H](C)[C@@H]1CN1: barrier 60 ± 1 kcal/mol, ΔE = 17 ± 1 kcal/mol
→ C/C=C\C[C@@H]1N[C@@H]1C(C)=O: barrier 61 ± 1 kcal/mol, ΔE = -23 ± 1 kcal/mol
**C=CC=C.OCCC1CN1**
→ C=C[C@@H](C)[C@@H](O)C[C@@H]1CN1: barrier 51 ± 2 kcal/mol, ΔE = -24 ± 1 kcal/mol
→ C/C=C\C[C@@H](CO)[C@H]1CN1: barrier 56 ± 2 kcal/mol, ΔE = -22 ± 1 kcal/mol
→ C=CCCOCCC1CN1: barrier 60 ± 1 kcal/mol, ΔE = -10 ± 1 kcal/mol
**C=CC=C.O=CC1CN1**
→ C=C=CC[C@@H](O)[C@@H]1CN1: barrier 43 ± 1 kcal/mol, ΔE = -1 ± 1 kcal/mol
→ C=CC(C)O/C=C1\CN1: barrier 51 ± 1 kcal/mol, ΔE = 10 ± 1 kcal/mol
→ C=C=CCOCC1CN1: barrier 56 ± 1 kcal/mol, ΔE = 12 ± 1 kcal/mol
→ C/C=C\C[C@@H]1N[C@H]1C=O: barrier 56 ± 1 kcal/mol, ΔE = -24 ± 1 kcal/mol